Lowest calculated barriers found (gas phase, no zero-point energy; products apart; closed-shell steps only; from a machine-learned potential)

# CCCOC(C)(C)CC=O
1. CC(C)=CC=O.CCCO; Ea = 59.1 ± 0.4 kcal/mol   ΔE 13.8 ± 0.4 kcal/mol
2. C=C(C)CC=O.CCCO; Ea = 69.3 ± 0.4 kcal/mol   ΔE 18.3 ± 0.4 kcal/mol
3. C=CC.CC(C)(O)CC=O; Ea = 70.9 ± 0.4 kcal/mol   ΔE 12.1 ± 0.4 kcal/mol
4. CC(C)CC=O.CCC=O; Ea = 88.7 ± 2.0 kcal/mol   ΔE 5.9 ± 0.4 kcal/mol